Loss of water, calculated barrier and reaction energy (electronic energies, gas phase; products apart; closed-shell steps only)

(barrier, reaction energy; kcal/mol)
CONC(CN)C(=O)O | CONC1CNC1=O.O | 67.1 ± 0.6 | 23.8 ± 0.6
CSC(Nc1ccc(C)cc1)C(=O)O | CSC(=C=O)Nc1ccc(C)cc1.O | 79.6 ± 1.0 | 40.1 ± 1.0
CC#CC(NN(C)C)C(=O)O | CC#CC(=C=O)NN(C)C.O | 77.6 ± 0.8 | 38.1 ± 0.8
CN1CCCC1(O)F | CN1CCC=C1F.O | 59.2 ± 0.6 | 26.3 ± 0.6
O=C(O)C(CO)NO | O.O=C1ONC1CO | 59.6 ± 0.6 | 21.2 ± 0.6
C[C@@H]1O[C@H]1[C@@H](O)S | C[C@@H]1O[C@H]1C=S.O | 39.1 ± 0.5 | 12.6 ± 0.5
CP(C)NC(CCO)C(=O)O | CP(C)N1C(=O)C1CCO.O | 80.3 ± 0.8 | 43.7 ± 0.8
CC(O)(CO)C1CC1 | C=C(CO)C1CC1.O | 63.7 ± 0.3 | 17.9 ± 0.3
C[C@@H]1NN[C@@H](Cl)[C@@]1(O)F | CC1NNC(Cl)=C1F.O | 82.7 ± 0.7 | 26.4 ± 0.6
CSNC(O)C(=O)O | CS/N=C\C(=O)O.O | 59.2 ± 0.6 | 9.3 ± 0.6
NC(C(=O)O)c1cccs1 | NC(=C=O)c1cccs1.O | 80.2 ± 0.7 | 38.8 ± 0.7
C[C@@H](CO)[C@H]1CO1 | C=C(C)C1CO1.O | 72.8 ± 0.3 | 11.5 ± 0.3
CNCOC(O)(Cl)NC | C/N=C(\Cl)OCNC.O | 61.5 ± 0.6 | 9.3 ± 0.6
CC(C)C(N)C(=O)O | CC(C)C(N)=C=O.O | 81.7 ± 0.6 | 42.1 ± 0.6
C/C=C(\C)N(Cl)N(N)O | C/C=C(\C)N(Cl)N=N.O | 25.5 ± 0.6 | -26.9 ± 0.7
CCOC(C)(O)CS | CCO/C(C)=C\S.O | 71.6 ± 0.6 | 21.3 ± 0.6
CCOC(C)(O)CS | CCO/C(C)=C/S.O | 70.0 ± 0.6 | 19.4 ± 0.6
COCC(N)C(=O)O | COCC1NC1=O.O | 81.2 ± 0.6 | 49.9 ± 0.6
NNC(Cl)C(=O)O | O.O=C1NNC1Cl | 63.2 ± 0.5 | 27.2 ± 0.5